Easiest reactions found, calculated (gas phase, electronic energies; relative to separate molecules; products apart, ions in contact; closed-shell steps only; machine-learned potential)

{
  "reactant": "C=C/N=C(/NCO)SCCC",
  "reactions_kj_mol": [
    {
      "product": "C=CNC(=N)SCCC.C=O",
      "barrier": 116,
      "reaction_energy": 86,
      "error": 3,
      "type": "loss of formaldehyde"
    },
    {
      "product": "CCCSC1(NCO)CC=N1",
      "barrier": 187,
      "reaction_energy": 84,
      "error": 3,
      "type": "ring closure (ring of 4)"
    },
    {
      "product": "C=C/N=C(/N)SCCC.C=O",
      "barrier": 255,
      "reaction_energy": 90,
      "error": 3,
      "type": "loss of formaldehyde"
    },
    {
      "product": "CCCC/C=N/C(=S)NCO",
      "barrier": 296,
      "reaction_energy": -46,
      "error": 3,
      "type": "[1,5] shift of a group"
    }
  ]
}

* * *

{
  "reactant": "C/C(CS)=C1/[C@@H]2C[C@H]12",
  "reactions_kj_mol": [
    {
      "product": "C=CC=C=C(C)CS",
      "barrier": 168,
      "reaction_energy": -88,
      "error": 2
    },
    {
      "product": "C/C(=C\\S)C1=CCC1",
      "barrier": 222,
      "reaction_energy": -120,
      "error": 2
    },
    {
      "product": "C=C(CS)C1=CCC1",
      "barrier": 233,
      "reaction_energy": -104,
      "error": 2
    },
    {
      "product": "CC1=C=CCCC1S",
      "barrier": 323,
      "reaction_energy": -47,
      "error": 2
    }
  ]
}

* * *

{
  "reactant": "C=CCC1=CCS1",
  "reactions_kj_mol": [
    {
      "product": "C=CCC(=S)C=C",
      "barrier": 120,
      "reaction_energy": -14,
      "error": 2,
      "type": "ring opening"
    },
    {
      "product": "C[C@H]1C[C@@]12C=CS2",
      "barrier": 241,
      "reaction_energy": 37,
      "error": 3
    },
    {
      "product": "C1=C[C@H]2SC[C@H]2C1",
      "barrier": 280,
      "reaction_energy": -80,
      "error": 2
    },
    {
      "product": "C#CCC=C.C=S",
      "barrier": 343,
      "reaction_energy": 179,
      "error": 9,
      "type": "retro-[2+2] cycloaddition"
    }
  ]
}

* * *

{
  "reactant": "CC(=O)C1=NC(C)(C)C1F",
  "reactions_kj_mol": [
    {
      "product": "CC(=O)/C(=C\\F)N=C(C)C",
      "barrier": 142,
      "reaction_energy": -13,
      "error": 3,
      "type": "ring opening"
    }
  ]
}

* * *

{
  "reactant": "C=C(CC)OC(O)CC=N",
  "reactions_kj_mol": [
    {
      "product": "CCC(C)=O.N=CCC=O",
      "barrier": 143,
      "reaction_energy": 8,
      "error": 3
    },
    {
      "product": "C=C(O)CC.N=CCC=O",
      "barrier": 207,
      "reaction_energy": 56,
      "error": 3
    },
    {
      "product": "C=C(CC)O[C@H]1C[C@H](N)O1",
      "barrier": 289,
      "reaction_energy": 39,
      "error": 3
    },
    {
      "product": "C=C(CC)O/C=C/C=N.O",
      "barrier": 301,
      "reaction_energy": 66,
      "error": 3,
      "type": "loss of water"
    }
  ]
}

* * *

{
  "reactant": "CNN(C)C1(C)C=NO1",
  "reactions_kj_mol": [
    {
      "product": "CNN(C)/C(C)=C/N=O",
      "barrier": 68,
      "reaction_energy": -13,
      "error": 3,
      "type": "ring opening"
    },
    {
      "product": "C#N.CNN(C)C(C)=O",
      "barrier": 188,
      "reaction_energy": -220,
      "error": 9,
      "type": "retro-[2+2] cycloaddition"
    },
    {
      "product": "C=NC1(C)C=NO1.CN",
      "barrier": 274,
      "reaction_energy": -11,
      "error": 3,
      "type": "loss of methylamine"
    },
    {
      "product": "C=C(CN=O)N(C)NC",
      "barrier": 301,
      "reaction_energy": 31,
      "error": 3
    }
  ]
}

* * *

{
  "reactant": "C/C=C1\\S[C@H]2OC[C@@H]12",
  "reactions_kj_mol": [
    {
      "product": "C[C@@H]1C(=S)[C@@H]2CO[C@@H]21",
      "barrier": 190,
      "reaction_energy": 23,
      "error": 9,
      "type": "[1,3] shift of a group"
    },
    {
      "product": "C[C@@H]1C[C@H](C=O)C1=S",
      "barrier": 214,
      "reaction_energy": -68,
      "error": 9
    },
    {
      "product": "C/C=C1/C=CS1.C=O",
      "barrier": 234,
      "reaction_energy": 62,
      "error": 3,
      "type": "retro-[2+2] cycloaddition"
    }
  ]
}

* * *

{
  "reactant": "C=C1C=C=CNC1",
  "reactions_kj_mol": [
    {
      "product": "C#CC=N.C=C=C",
      "barrier": 233,
      "reaction_energy": 99,
      "error": 2,
      "type": "retro-[4+2] cycloaddition"
    },
    {
      "product": "C=C1C=C2CN2C1",
      "barrier": 255,
      "reaction_energy": 18,
      "error": 9
    },
    {
      "product": "C=C1C=C[C]NC1",
      "barrier": 265,
      "reaction_energy": -55,
      "error": 2,
      "type": "[1,2] hydrogen shift"
    },
    {
      "product": "C=C1C=C(C=N)C1",
      "barrier": 280,
      "reaction_energy": -103,
      "error": 2,
      "type": "[3,3] sigmatropic shift"
    },
    {
      "product": "CC12C=C1C=NC2",
      "barrier": 291,
      "reaction_energy": 28,
      "error": 2
    },
    {
      "product": "CC1=CC#CNC1",
      "barrier": 392,
      "reaction_energy": 75,
      "error": 9,
      "type": "[1,5] hydrogen shift"
    }
  ]
}

* * *

{
  "reactant": "CCC(O)NP.N/N=C1C=C\\1Br",
  "reactions_kj_mol": [
    {
      "product": "CCC(O)N[PH-].[NH2+]=NC1=C(Br)C1",
      "barrier": 83,
      "reaction_energy": 58,
      "error": 9,
      "type": "hydrogen transfer between molecules"
    },
    {
      "product": "CC[C@H](NP)O[C@]1(NN)C=C1Br",
      "barrier": 133,
      "reaction_energy": -69,
      "error": 4,
      "type": "addition"
    },
    {
      "product": "CCC(NP)O/C=C(/Br)C#N.N",
      "barrier": 173,
      "reaction_energy": -300,
      "error": 4
    }
  ]
}

* * *

{
  "reactant": "CCC(=O)[C@H](CC)[C@@H]1CO1",
  "reactions_kj_mol": [
    {
      "product": "CCC(=O)C(CC)C(C)=O",
      "barrier": 256,
      "reaction_energy": -118,
      "error": 9
    },
    {
      "product": "CCC(=O)C(CC)CC=O",
      "barrier": 257,
      "reaction_energy": -90,
      "error": 9
    },
    {
      "product": "CCC(=O)/C(=C\\CO)CC",
      "barrier": 274,
      "reaction_energy": -40,
      "error": 2
    },
    {
      "product": "CC/C(O)=C(\\CC)C1CO1",
      "barrier": 305,
      "reaction_energy": 34,
      "error": 2,
      "type": "[1,3] hydrogen shift"
    },
    {
      "product": "C/C=C(\\O)[C@H](CC)[C@@H]1CO1",
      "barrier": 313,
      "reaction_energy": 46,
      "error": 2,
      "type": "[1,3] hydrogen shift"
    }
  ]
}

* * *

{
  "reactant": "C=C[C@H](F)/C=N\\[C@H](C)OC",
  "reactions_kj_mol": [
    {
      "product": "CO/C(C)=N\\[C@@H]1[C@H](C)[C@@H]1F",
      "barrier": 183,
      "reaction_energy": -5,
      "error": 3
    },
    {
      "product": "C=CC(F)C/N=C/C.C=O",
      "barrier": 193,
      "reaction_energy": 32,
      "error": 3,
      "type": "loss of formaldehyde"
    },
    {
      "product": "C=CC(F)C/N=C\\C.C=O",
      "barrier": 252,
      "reaction_energy": 50,
      "error": 3,
      "type": "loss of formaldehyde"
    },
    {
      "product": "C=C/C=C/N=C(/C)OC.F",
      "barrier": 276,
      "reaction_energy": -25,
      "error": 3,
      "type": "loss of hydrogen fluoride"
    },
    {
      "product": "C=C/C=C/N=C(\\C)OC.F",
      "barrier": 318,
      "reaction_energy": -45,
      "error": 9,
      "type": "loss of hydrogen fluoride"
    },
    {
      "product": "C#C.COC(C)N/C=C\\F",
      "barrier": 331,
      "reaction_energy": 161,
      "error": 3,
      "type": "loss of acetylene"
    }
  ]
}

* * *

{
  "reactant": "FCC1(S)CC1.N#CC=C1CC1",
  "reactions_kj_mol": [
    {
      "product": "N#CCC1(SC2(CF)CC2)CC1",
      "barrier": 196,
      "reaction_energy": -143,
      "error": 4,
      "type": "addition"
    },
    {
      "product": "N=C=CC1(C(F)C2(S)CC2)CC1",
      "barrier": 363,
      "reaction_energy": -45,
      "error": 4,
      "type": "addition"
    }
  ]
}